Calculated barriers (electronic energies, gas phase; ±0.6 kcal/mol)

C=C(CCl)C(=C=O)CCl

| product | barrier (kcal/mol) | kind |
|---|---|---|
| O=C1CC(CCl)=C1CCl | 28.0 | ring closure (ring of 4) |

---

N#CCOC(=N)CCO

| product | barrier (kcal/mol) | kind |
|---|---|---|
| C=C(N)OCC#N.C=O | 46.6 | loss of formaldehyde |
| C=CC(=N)OCC#N.O | 65.8 | loss of water |
| N=C1CO/C(=C/CO)N1 | 86.5 |  |
| C=O.CC(=N)OCC#N | 94.2 | loss of formaldehyde |
| CCO.N#CCOC#N | 109.3 | loss of ethanol |